Calculated reactions (gas phase, no zero-point energy; machine-learned potential, ±0.6 kcal/mol)

reactant: C#CN(C)C(C)C=S
product: C/C=C/SC=C=NC
barrier: 19 kcal/mol

reactant: C#CN(C)C(C)C=S
product: C=C=NC.C=CC=S
barrier: 44 kcal/mol

reactant: C#CN(C)C(C)C=S
product: C#CN=C.C/C=C/S
barrier: 45 kcal/mol

reactant: C#CN(C)C(C)C=S
product: C=C=NC.CC=C=S
barrier: 58 kcal/mol

reactant: C#CN(C)C(C)C=S
product: C#CN(C)/C(C)=C/S
barrier: 61 kcal/mol

reactant: O/C=C(/Cl)C(O)(O)Cl
product: Cl.O=CC(Cl)=C(O)O
barrier: 11 kcal/mol

reactant: O/C=C(/Cl)C(O)(O)Cl
product: Cl.O=C(O)/C(Cl)=C\O
barrier: 16 kcal/mol

reactant: O/C=C(/Cl)C(O)(O)Cl
product: O.O=C/C(Cl)=C(/O)Cl
barrier: 37 kcal/mol

reactant: O/C=C(/Cl)C(O)(O)Cl
product: O.O=C(Cl)/C(Cl)=C\O
barrier: 42 kcal/mol

reactant: O/C=C(/Cl)C(O)(O)Cl
product: OC1C(O)(O)C1(Cl)Cl
barrier: 57 kcal/mol